Easiest reactions found, calculated (gas phase, electronic energies; relative to separate molecules; products apart, ions in contact; machine-learned potential)

**C/[S+]=C\[O-].[BH-]1=C=CC[N+]#C1**

| product | barrier (kcal/mol) | reaction energy (kcal/mol) |
|---|---|---|
| CSC(=O)C1CNC2=C1B2 | 30.6 ± 0.7 | -54.3 ± 0.7 |

**N#C/C(CC(=O)F)=C1\C2SN12**

| product | barrier (kcal/mol) | reaction energy (kcal/mol) |
|---|---|---|
| N#CC(=C=NC=S)CC(=O)F | 15.0 ± 2.1 | -35.2 ± 0.8 |

**O=CC(Cl)C[O-]**

| product | barrier (kcal/mol) | reaction energy (kcal/mol) |
|---|---|---|
| O=CC1CO1.[Cl-] | 2.5 ± 0.4 | -13.9 ± 0.4 |
| C=O.[O-]/C=C\Cl | 9.5 ± 0.4 | 5.5 ± 0.4 |
| C=O.[O-]/C=C/Cl | 11.9 ± 0.4 | 6.0 ± 0.4 |
| O=COC[CH-]Cl | 21.9 ± 0.4 | 12.1 ± 0.4 |
| O=[C-]C(Cl)CO | 25.1 ± 0.4 | 18.5 ± 0.4 |
| [O-]/C=C(\Cl)CO | 26.4 ± 0.5 | -9.7 ± 0.4 |

**CC#CCOCBr**

| product | barrier (kcal/mol) | reaction energy (kcal/mol) |
|---|---|---|
| C=C=C(C)Br.C=O | 45.8 ± 0.5 | 13.9 ± 0.5 |
| C=C=CC.O=CBr | 46.2 ± 0.5 | 3.4 ± 0.5 |
| C=O.CC#CCBr | 66.5 ± 0.5 | 13.0 ± 0.5 |
| C=C=C(C)OCBr | 68.4 ± 0.5 | 2.3 ± 0.5 |
| Br.C=C=C1COC1 | 71.6 ± 0.5 | 28.0 ± 0.5 |
| CC#CC.O=CBr | 74.8 ± 2.1 | -0.7 ± 0.5 |
| CBr.CC#CC=O | 89.9 ± 0.5 | 6.8 ± 0.5 |

**O=CP1[C@H](O)C[C@@H]1O**

| product | barrier (kcal/mol) | reaction energy (kcal/mol) |
|---|---|---|
| O=CCC(O)/P=C\O | 20.6 ± 0.6 | -6.2 ± 0.6 |
| O/C=P\C(O)/C=C/O | 42.1 ± 0.6 | 5.3 ± 0.6 |
| O=CCC(O)PC=O | 42.9 ± 0.6 | -5.6 ± 0.6 |
| O=CCC(O)/P=C/O | 43.8 ± 0.6 | 0.8 ± 0.6 |
| CC(O)P(C=O)C=O | 81.6 ± 0.6 | -7.0 ± 0.6 |

**[O-]CC(Cl)c1ccncc1**

| product | barrier (kcal/mol) | reaction energy (kcal/mol) |
|---|---|---|
| C=O.ClC=C1C=C[N-]C=C1 | 12.3 ± 0.7 | 11.8 ± 0.7 |
| OCC(Cl)C1=C=C[N-]C=C1 | 15.1 ± 0.7 | 13.8 ± 0.7 |
| O=CCc1ccncc1.[Cl-] | 21.0 ± 0.7 | -43.0 ± 0.7 |
| C1=CC2=CCOC2C=N1.[Cl-] | 21.8 ± 0.7 | -2.5 ± 0.7 |
| OCC(Cl)=C1C=C[N-]C=C1 | 27.6 ± 0.7 | -3.0 ± 0.7 |
| O/C=C/c1ccncc1.[Cl-] | 60.2 ± 0.7 | -27.9 ± 0.7 |
| OCC(Cl)c1c[c-]ncc1 | 68.3 ± 0.7 | 32.5 ± 0.7 |

**CCOC(C)OC#CS**

| product | barrier (kcal/mol) | reaction energy (kcal/mol) |
|---|---|---|
| C=COCC.O=C=CS | 28.1 ± 0.7 | -8.4 ± 0.6 |
| CCOC(C)C(S)=C=O | 39.0 ± 0.6 | -33.4 ± 0.6 |
| CCOC(C)[O+]=C=C[S-] | 43.0 ± 0.6 | 18.1 ± 0.6 |
| C[C@@H]1O[C][C@H](S)[C@H](C)O1 | 62.4 ± 0.6 | 3.7 ± 0.6 |
| CCO[C@@H]1C[C@H]([C]S)O1 | 65.5 ± 2.1 | 20.6 ± 0.6 |
| C=C.CC(O)OC#CS | 68.4 ± 0.6 | 17.9 ± 0.6 |

**S=C=C[C@@H]1SCC[C@@H]1S**

| product | barrier (kcal/mol) | reaction energy (kcal/mol) |
|---|---|---|
| S=C1C[C@@H]2SCC[C@@H]2S1 | 41.5 ± 0.7 | -31.3 ± 0.6 |
| [S-]/C=C/[C@@H]1[S+]=CC[C@@H]1S | 42.3 ± 0.6 | 32.6 ± 2.1 |
| S=C/C=C/SCCC=S | 47.6 ± 0.6 | 13.3 ± 0.6 |
| S=C=C=CC(S)CCS | 60.2 ± 0.7 | 27.6 ± 0.6 |
| S=C=CCSCCC=S | 76.3 ± 0.6 | 18.6 ± 0.6 |
| S=C/C=C/C(S)CC=S | 81.5 ± 0.6 | 15.7 ± 0.6 |
| CCSC(C=S)C=C=S | 82.8 ± 0.6 | 19.3 ± 0.6 |

**C=C(CS)NN.C=C1SC1CBr**

| product | barrier (kcal/mol) | reaction energy (kcal/mol) |
|---|---|---|
| C[C@@]1(C/C(CS)=N\N)S[C@H]1CBr | 32.3 ± 0.8 | -43.7 ± 0.8 |
| N/N=C(/CS)CC[C@@H]1S[C@@H]1CBr | 32.3 ± 0.8 | -42.9 ± 0.8 |
| C=C(CSC[C@@H]1S[C@@H]1CBr)NN | 65.5 ± 0.9 | -30.1 ± 0.8 |

**ClC1CNCCO1**

| product | barrier (kcal/mol) | reaction energy (kcal/mol) |
|---|---|---|
| C1=COCCN1.Cl | 40.8 ± 0.5 | 15.6 ± 0.5 |
| O=CCNCCCl | 70.7 ± 0.5 | 4.5 ± 0.5 |
| Cl[C-]1C[NH2+]CCO1 | 72.8 ± 0.5 | 68.1 ± 0.5 |
| ClC1C[NH2+]C[CH-]O1 | 75.9 ± 0.5 | 70.7 ± 0.5 |
| C=CNCC(O)Cl | 82.2 ± 0.5 | 4.4 ± 0.5 |
| OCCN/C=C/Cl | 86.3 ± 0.5 | 12.3 ± 0.5 |
| OCC[NH+]1C[C-]1Cl | 86.5 ± 0.5 | 63.4 ± 0.5 |
| C=NCC(Cl)[OH+][CH2-] | 106.6 ± 0.5 | 103.0 ± 0.5 |
| CC1(Cl)NCCO1 | 125.0 ± 0.5 | -9.3 ± 0.5 |

**NC[C@@]12CC(=O)N[C@@H]1S2**

| product | barrier (kcal/mol) | reaction energy (kcal/mol) |
|---|---|---|
| NC[C@@]12CC(O)=N[C@@H]1S2 | 53.7 ± 0.6 | 12.4 ± 0.6 |
| NCC1=C(S)NC(=O)C1 | 55.9 ± 2.1 | 3.4 ± 0.6 |
| NCC1=CC(=O)NC1S | 56.8 ± 0.6 | 2.1 ± 0.6 |
| NCC1(S)C=NC(=O)C1 | 63.6 ± 0.6 | 11.4 ± 0.6 |
| NCC1(C=S)CC(=O)N1 | 75.2 ± 0.7 | 22.7 ± 0.6 |
| NC[C@]1(C=C=O)S[C@H]1N | 83.1 ± 0.6 | 33.2 ± 0.6 |

**COC(C)C(=S)Cl**

| product | barrier (kcal/mol) | reaction energy (kcal/mol) |
|---|---|---|
| C/C=C(/S)Cl.C=O | 45.4 ± 0.5 | 16.4 ± 0.5 |
| COC(C)=C=S.Cl | 51.8 ± 0.6 | 24.8 ± 0.5 |
| CO/C(C)=C(/S)Cl | 61.0 ± 0.5 | 5.1 ± 0.5 |
| COC(=S)C(C)Cl | 69.3 ± 0.5 | -12.6 ± 0.5 |
| CC1OCC1=S.Cl | 72.6 ± 0.5 | 17.7 ± 0.5 |